Substituent effects on [R]CC(=O)F with silane, computed (electronic energies, gas phase; reactants and products apart; lowest routes found; from a machine-learned potential, ±0.6 kcal/mol)

R = 4-methoxyphenyl: COc1ccc(CC(=O)F)cc1.[SiH4] → COc1ccc(CC=O)cc1.F[SiH3]

R,barrier / kcal/mol,reaction energy / kcal/mol
chloro,36,-32
cyclobutyl,38,-29
dimethylphosphino,39,-30
acetoxy,38,-31
hydroxymethyl,40,-30
chloromethyl,40,-30
silyl,39,-30
fluoro,37,-32
propargyl,41,-30
ethyl,38,-29
methylsulfonyl,40,-33
nitro,35,-34
dimethylamino,39,-30
carbamoyl,39,-31
4-methoxyphenyl,39,-30
hydroxy,39,-32
dihydroxyboryl,41,-33
methylthio,35,-32
amino,38,-30
acetamido,38,-32